Computed reactions and their energies (gas phase, no zero-point energy; products apart; closed-shell steps only)

Reactant: C=C1C=C[C@@H](O)C[C@@H]1O
Product: C=C1C=CC(O)C=C1.O
Reaction energy: 6.8 ± 0.4 kcal/mol

Reactant: C=C1C=C[C@@H](O)C[C@@H]1O
Product: CC1=C[C@H]2O[C@H]2C[C@@H]1O
Reaction energy: 12.0 ± 0.4 kcal/mol

Reactant: C=C1C=C[C@@H](O)C[C@@H]1O
Product: C[C@]12C=C[C@H](C[C@@H]1O)O2
Reaction energy: 4.6 ± 0.4 kcal/mol

Reactant: C=C1C=C[C@@H](O)C[C@@H]1O
Product: C=C1C=C=CCC1O.O
Reaction energy: 54.9 ± 0.4 kcal/mol

Reactant: C=C1C=C[C@@H](O)C[C@@H]1O
Product: OCC1=CC=CCC1O
Reaction energy: 0.9 ± 0.4 kcal/mol

Reactant: C=C1C=C[C@@H](O)C[C@@H]1O
Product: C=C(/C=C\C=O)C(C)O
Reaction energy: 13.2 ± 0.4 kcal/mol


Reactant: O=C1N=CC1=S
Product: O=C1SC12C=N2
Reaction energy: 28.6 ± 0.4 kcal/mol

Reactant: O=C1N=CC1=S
Product: C#N.O=C=C=S
Reaction energy: 29.4 ± 2.1 kcal/mol

Reactant: O=C1N=CC1=S
Product: O=C1N=C=C1S
Reaction energy: 56.3 ± 0.4 kcal/mol


Reactant: C=C(O)C(S)(NC)SN=S
Product: C=C(O)C(=S)NC.S=NS
Reaction energy: -0.5 ± 2.1 kcal/mol

Reactant: C=C(O)C(S)(NC)SN=S
Product: CNC1(S)SNSCC1=O
Reaction energy: -28.3 ± 0.7 kcal/mol

Reactant: C=C(O)C(S)(NC)SN=S
Product: CN/C(S)=C(\O)C[N+](=S)[S-]
Reaction energy: -3.4 ± 0.7 kcal/mol

Reactant: C=C(O)C(S)(NC)SN=S
Product: CNC1(S)SN(S)CC1=O
Reaction energy: -18.8 ± 0.7 kcal/mol

Reactant: C=C(O)C(S)(NC)SN=S
Product: C=C(O)C1(NC)SNSS1
Reaction energy: -19.2 ± 2.1 kcal/mol

Reactant: C=C(O)C(S)(NC)SN=S
Product: CN[C@@]1(SN=S)S[C@]1(C)O
Reaction energy: -6.0 ± 2.1 kcal/mol

Reactant: C=C(O)C(S)(NC)SN=S
Product: C/C(O)=C(/S)SN=S.C=N
Reaction energy: 10.6 ± 2.1 kcal/mol